Calculated relative energies of isomers, kcal/mol (gas phase, no zero-point energy; best shapes found; machine-learned potential)

C=NCC/C([SiH3])=C\C  0.0
C=NCC/C([SiH3])=C/C  0.9 ± 0.6
C=NCC(C)C(=C)[SiH3]  1.3 ± 0.6

C/C=C/C(=O)C#CSC  0.0
C/C=C/C(=C=C=S)OC  5.8 ± 0.6
C=C/C=C(\C=C=S)OC  5.8 ± 0.7
COC1=CC(C)SC#C1  39.7 ± 0.7

CC(=O)OCCON=O  0.0
CC1(ON=O)OCCO1  10.8 ± 0.7
CC1([N+](=O)[O-])OCCO1  13.1 ± 0.7

CCC1(CO)OCCO1  0.0
COCC1(C)OCCO1  12.0 ± 0.4
C=COC(C)(O)COC  17.9 ± 0.4
C=C(COC)OCCO  25.9 ± 0.4
CO/C=C(\C)OCCO  27.7 ± 0.4